[R]CC#N with dimethylborane (addition): calculated barriers for 12 substituents R (electronic energies, gas phase; relative to separate molecules; lowest routes found; from a machine-learned potential, ±0.6 kcal/mol)

R = isopropyl: CBC.CC(C)CC#N → CB(C)N=CCC(C)C

R,barrier relative to R = H / kcal/mol,reaction energy / kcal/mol
hydroxy,-1.6,-40.1
methyl,-1.1,-34.2
tert-butyl,-0.6,-33.0
trifluoromethoxy,-0.5,-40.5
chloromethyl,-0.5,-36.3
cyano,-0.5,-40.9
isopropyl,-0.4,-33.8
silyl,-0.3,-34.9
H,0.0,-34.1
acetyl,0.0,-36.1
formyl,0.1,-36.7
trifluoromethyl,0.6,-38.7
(R = H: 10.2 kcal/mol)